Isomers, calculated energies in kcal/mol (electronic energies, gas phase; best shapes found; from a machine-learned potential, ±0.6 kcal/mol)

CC1(CC#N)CCC=CS1  0
C/C(=C/C#N)CC/C=C\S  19
C/C(=C\C#N)CCCC=S  19
C/C(=C/CCC=S)CC#N  22
C/C(=C\CCC=S)CC#N  22

C=C(S)C[Si](N)(F)CN  0
C[C@@]1(SN)C[Si@@H](F)CN1  25
NS[C@@H]1CNC[Si@@H](F)C1  28
C=C(C[SiH](F)CN)SN  38
CC(C[SiH](F)CN)=S=N  52
C=C(C[Si-](F)C[NH3+])SN  82